Calculated reactions (electronic energies, gas phase; machine-learned potential, ±2 kJ/mol)

O=S(=O)(O)OCCO
- O=S(=O)([O-])[OH+]CCO: barrier 171 kJ/mol  ([1,3] hydrogen shift)
- C=CO.O=S(=O)(O)O: barrier 205 kJ/mol
- O=S1(O)(O)OCCO1: barrier 212 kJ/mol
- CC=O.O=S(=O)(O)O: barrier 249 kJ/mol  (loss of acetaldehyde)
- C=O.COS(=O)(=O)O: barrier 443 kJ/mol  (loss of formaldehyde)